Loss of acetaldehyde, calculated (gas phase, electronic energies; products apart; closed-shell steps only)

(reaction energy; kcal/mol)
C[C@@H](F)O[C@H](C)F>>CC(F)F.CC=O  12.8 ± 0.5
C[C@H](O)O[C@H](C)CO>>CC(O)CO.CC=O  12.9 ± 0.3
CCO[C@H](C(C)=O)[C@H](S)NC>>CC=O.CNC(S)/C=C(\C)O  17.0 ± 0.8
CC=C=NC(C)(F)OCC>>C/C=C/N=C(/C)F.CC=O  0.5 ± 0.7
C=CCC=C=COCC>>C#CCCC=C.CC=O  5.9 ± 0.4
CC(Br)O/C(CCl)=N/C=O>>CC=O.O=C/N=C(\Br)CCl  18.9 ± 0.7